Computed reactions, easiest found (gas phase, electronic energies; reactants and products apart; from a machine-learned potential, ±0.8 kcal/mol)

reaction, barrier, reaction energy (kcal/mol)
CC(=O)Nc1ccc(C(=O)N=[N+]=[N-])cc1>>CC(=O)Nc1ccc(N=C=O)cc1.N#N  32  -52
CC(=O)Nc1ccc(C(=O)N=[N+]=[N-])cc1>>C.[N-]=[N+]=NC(=O)c1ccc(N=C=O)cc1  84  +17
C#CC1=CC1.CC1C=NPO1>>C#CC1([C@H]2N=PO[C@@H]2C)CC1  12  -61
C#CC1=CC1.CC1C=NPO1>>C[C@H]1OP=N[C@@H]1/C=C/C1=CC1  23  -50
C#CC1=CC1.CC1C=NPO1>>C[C@H]1OPN2[C@@H]3CC3=C=C[C@H]12  34  -15